Loss of hydrogen chloride: 14 computed examples (gas phase, electronic energies; products apart; closed-shell steps only; machine-learned potential, ±0.7 kcal/mol)

reaction energy, barrier in kcal/mol
- C=C(C)C(=C)C(C)(N)Cl → C=C(C)C(=C)C(C)=N.Cl: 14.3, 20.4
- CSC/C(Cl)=C(/C)OCBr → CSC=C=C(C)OCBr.Cl: 29.1, 76.4
- C[C@@]1(Cl)CC(=S)[C@H]2C=C21 → CC1=C2C=C2C(=S)C1.Cl: 40.9, 56.5
- C[C@@H]1OC[C@@](O)(Cl)[C@]1(C)O → C[C@@H]1OCC(=O)[C@]1(C)O.Cl: 8.6, 35.9
- C[C@@H](Cl)[C@H](N)CC(C)(C)F → C/C=C(/N)CC(C)(C)F.Cl: 14.5, 57.1
- C=C(Cl)/C(=C\CC)CC → C=C=C(/C=C\C)CC.Cl: 29.3, 58.0
- CCC(CN)P(N)Cl → CC/C(CN)=P\N.Cl: 40.2, 54.2
- O=C1COC(O)(Cl)C(=S)C1 → Cl.O=C1COC(=O)C(=S)C1: 3.4, 20.2
- C=C[SiH2]C(O)(S)Cl → C=C[SiH2]C(O)=S.Cl: 4.3, 24.9
- C=C(CC)C(C)(Cl)C=N → C=C(CC)C(C)=C=N.Cl: 18.6, 58.0
- ClCCOCC1=CC1 → C=COCC1=CC1.Cl: 14.2, 63.7
- CC(C)(N)OC(Cl)CCO → CC(C)(N)O/C=C/CO.Cl: 23.2, 35.4
- C/C(F)=C(/C#N)C(C)(N)Cl → C=C(N)/C(C#N)=C(\C)F.Cl: 15.3, 79.3
- C[C@@H](Cl)[C@H](N)CC(C)(C)F → C=CC(N)CC(C)(C)F.Cl: 22.1, 53.3